Loss of hydrogen fluoride: 6 computed examples (electronic energies, gas phase; products apart; closed-shell steps only; from a machine-learned potential, ±0.7 kcal/mol)

barrier, reaction energy in kcal/mol
- CC(C)(C)/C=C(\O)CCF → C=C/C(O)=C/C(C)(C)C.F: 61.9, 11.2
- C=C(F)C1C=C(CF)CC1 → C=C1C=C(C(=C)F)CC1.F: 74.6, 2.9
- CP(C)/C=C(\O)CC(F)(F)F → CP(C)/C=C(\O)C=C(F)F.F: 73.7, 29.4
- OC(F)OCF → F.O=COCF: 37.8, 2.8
- C=C(O)CC(F)F → C=C(O)/C=C/F.F: 68.3, 19.4
- CP(C)/C=C(\O)CCF → C=C/C(O)=C/P(C)C.F: 63.3, 10.3